Calculated reaction energies (electronic energies, gas phase; relative to separate molecules; closed-shell steps only; ±0.7 kcal/mol)

Start: C/C=C(/O)NC.C=C(S)CBr

| product | reaction energy (kcal/mol) | kind |
|---|---|---|
| C/N=C(/O)[C@H](C)[C@@](C)(S)CBr | -36.5 | addition |

* * *

Start: B/C(C)=C1\OC=CCN1C

| product | reaction energy (kcal/mol) | kind |
|---|---|---|
| C=C[C@H]1B[C@@H](C)/C(=N\C)O1 | -9.8 |  |
| B/C(C)=C/N(C)/C=C\C=O | -1.7 |  |